Calculated reactions, lowest barriers found (electronic energies, gas phase; products apart; closed-shell steps only)

Reactions of N#CCCC(=C=O)c1ccccc1
1. O=C1N=CCC=C1c1ccccc1; activation energy 78 ± 1 kcal/mol, ΔE -8 ± 1 kcal/mol
2. O=C=C(CC1C=N1)c1ccccc1; activation energy 90 ± 2 kcal/mol, ΔE 44 ± 1 kcal/mol

* * *

Reactions of CSC(=C=O)CCC(=O)O
1. CSC1CCC(=O)OC1=O; activation energy 47 ± 1 kcal/mol, ΔE -16 ± 1 kcal/mol
2. C=S.O=C(O)CCC#CO; activation energy 65 ± 1 kcal/mol, ΔE 58 ± 1 kcal/mol
3. C=CC(=O)O.CSC#CO; activation energy 69 ± 1 kcal/mol, ΔE 59 ± 1 kcal/mol
4. C=S.O=C=CCCC(=O)O; activation energy 71 ± 1 kcal/mol, ΔE 28 ± 1 kcal/mol
5. CSC(=C=O)CC=C(O)O; activation energy 78 ± 1 kcal/mol, ΔE 24 ± 1 kcal/mol
6. CSC(=C=O)CC=C=O.O; activation energy 80 ± 1 kcal/mol, ΔE 39 ± 1 kcal/mol
7. CC1(O)CCC(=S)C(=O)O1; activation energy 83 ± 1 kcal/mol, ΔE -4 ± 1 kcal/mol
8. CSC(=C=O)CCO.[C-]#[O+]; activation energy 110 ± 1 kcal/mol, ΔE 28 ± 1 kcal/mol

* * *

Reactions of CN(C)CC(=C=O)CF
1. C=C(CN(C)C)C(=O)F; activation energy 46 ± 1 kcal/mol, ΔE -20 ± 1 kcal/mol
2. CN1CC(=O)C(CF)C1; activation energy 66 ± 1 kcal/mol, ΔE -22 ± 1 kcal/mol
3. CN1CC(O)=C(CF)C1; activation energy 76 ± 1 kcal/mol, ΔE -9 ± 1 kcal/mol
4. CN(C)C1C(O)=C1CF; activation energy 98 ± 1 kcal/mol, ΔE 39 ± 1 kcal/mol

* * *

Reactions of CC(=C=O)P(C)C
1. CC(=O)C#P(C)C; activation energy 58 ± 1 kcal/mol, ΔE 40 ± 1 kcal/mol
2. C=PC.CC#CO; activation energy 62 ± 1 kcal/mol, ΔE 65 ± 1 kcal/mol
3. C/P=C(/C)C(C)=O; activation energy 66 ± 1 kcal/mol, ΔE 3 ± 1 kcal/mol
4. C=PC.CC=C=O; activation energy 71 ± 1 kcal/mol, ΔE 36 ± 1 kcal/mol
5. CC#COP(C)C; activation energy 71 ± 1 kcal/mol, ΔE 25 ± 1 kcal/mol